Substitution at carbon, calculated reaction energy and barrier (gas phase, no zero-point energy; relative to the pair in contact; products in contact; closed-shell steps only; from a machine-learned potential)

reaction energy, barrier in kJ/mol
C=[N+]([O-])[O-].COCF → CC[N+](=O)[O-].[O-]CF: -68 ± 2, 131 ± 2
C=[N+]([O-])[O-].COCF → C=[N+]([O-])OCOC.[F-]: 60 ± 2, 133 ± 2
C=[N+]([O-])[O-].COCF → COCC[N+](=O)[O-].[F-]: -47 ± 2, 137 ± 2
C=[N+]([O-])[O-].COCF → O=N[O-].[CH2-][O+](C)CF: 287 ± 2, 365 ± 9